Computed reactions and their energies (electronic energies, gas phase; products apart; closed-shell steps only; machine-learned potential, ±0.03 eV)

reactant: CC(=O)N/C=C/N(C)C
product: C/C(O)=N\C=C\N(C)C
reaction energy: 0.43 eV

reactant: CC(=O)N/C=C/N(C)C
product: C=C(O)N/C=C/N(C)C
reaction energy: 1.15 eV

reactant: CC(=O)N/C=C/N(C)C
product: C[C@H]1N=C[C@H](N(C)C)O1
reaction energy: 0.40 eV

reactant: CC(=O)N/C=C/N(C)C
product: CC(=O)/N=C/CN(C)C
reaction energy: 0.42 eV

reactant: CC(=O)N/C=C/N(C)C
product: C=C=O.CN(C)/C=C/N
reaction energy: 1.84 eV

reactant: CC(=O)N/C=C/N(C)C
product: C.CN(C)/C=C/N=C=O
reaction energy: 0.65 eV

---

reactant: CN(/C=C/C1CC1)CC=O
product: C=COC(/C=N\C)C1CC1
reaction energy: 0.47 eV

reactant: CN(/C=C/C1CC1)CC=O
product: CCC=C=CN(C)CC=O
reaction energy: 0.27 eV

reactant: CN(/C=C/C1CC1)CC=O
product: CN1C=COC(C2CC2)C1
reaction energy: -0.27 eV

reactant: CN(/C=C/C1CC1)CC=O
product: C=C(C)/C=C/N(C)CC=O
reaction energy: -0.55 eV

---

reactant: CC/C=C\N(C)CSC
product: C=S.CC/C=C\N(C)C
reaction energy: 1.24 eV

reactant: CC/C=C\N(C)CSC
product: CCC(C)/C=[N+](/C)C[S-]
reaction energy: 0.52 eV

---

reactant: CN(/C=C\C(N)=O)C[SiH3]
product: CN(/C=C\C(=N)O)C[SiH3]
reaction energy: 0.62 eV

reactant: CN(/C=C\C(N)=O)C[SiH3]
product: CN(C[SiH3])C1CC(=N)O1
reaction energy: 0.88 eV

reactant: CN(/C=C\C(N)=O)C[SiH3]
product: CN1[C@@H](/C=C(/N)O)[C@H]1[SiH3]
reaction energy: 0.95 eV

reactant: CN(/C=C\C(N)=O)C[SiH3]
product: CN(C=C=C(N)O)C[SiH3]
reaction energy: 1.67 eV

reactant: CN(/C=C\C(N)=O)C[SiH3]
product: N/C(O)=C/C1CN1C[SiH3]
reaction energy: 1.19 eV

reactant: CN(/C=C\C(N)=O)C[SiH3]
product: CO/C(N)=C\C=N\C[SiH3]
reaction energy: 0.94 eV

---

reactant: COC/C=C/N(C)CC(C)=O
product: C=C([O-])C/[N+](C)=C\CCOC
reaction energy: 1.52 eV

reactant: COC/C=C/N(C)CC(C)=O
product: C=CCN(C)CC(C)=O.C=O
reaction energy: 0.65 eV

reactant: COC/C=C/N(C)CC(C)=O
product: C.COC/C=C/N(C)C=C=O
reaction energy: 1.34 eV

---

reactant: CSCN(C)/C=C/N
product: CSCN(C)/[C-]=C/[NH3+]
reaction energy: 2.52 eV

reactant: CSCN(C)/C=C/N
product: CSCN(C)CC=N
reaction energy: -0.04 eV